Calculated barriers (electronic energies, gas phase; relative to separate molecules)

C#C[C@](N)(F)[C@H](N)NC
- C#CC(=N)C(N)NC.F: Ea = 199 ± 3 kJ/mol
- C/N=C/N.C=C=C(N)F: Ea = 208 ± 3 kJ/mol
- C#CC(N)(F)/C=N/C.N: Ea = 228 ± 3 kJ/mol
- C#CC(N)(F)C=N.CN: Ea = 238 ± 3 kJ/mol
- C#CC(N)(F)/C=N\C.N: Ea = 273 ± 3 kJ/mol
- C#C[C@H](N)[C@](N)(F)NC: Ea = 282 ± 3 kJ/mol
- C#C.CNC(N)C(=N)F: Ea = 349 ± 3 kJ/mol

* * *

C=C1C(C)CCN1O
- CC1CCN=C1CO: Ea = 204 ± 9 kJ/mol

* * *

CC1=NC[C@H](ON)[C@]1(O)Cl
- CC1=NCC(ON)C1=O.Cl: Ea = 139 ± 3 kJ/mol
- C[C@H]1N2C[C@H](ON2)[C@]1(O)Cl: Ea = 270 ± 9 kJ/mol
- CC1=NCC(=O)C1(O)Cl.N: Ea = 288 ± 3 kJ/mol
- CC1=NCC(ON)=C1Cl.O: Ea = 323 ± 3 kJ/mol
- CC1=C(Cl)C(ON)C=N1.O: Ea = 326 ± 3 kJ/mol
- C/C(=N/CCON)C(=O)Cl: Ea = 369 ± 3 kJ/mol

* * *

C=C(F)C(=C)N(C)C(C)S
- C=C(F)C(=C)[NH+](C)C(C)[S-]: Ea = 143 ± 3 kJ/mol
- C=C(F)/C(C)=[N+](/C)C(C)[S-]: Ea = 148 ± 3 kJ/mol
- C=C(F)/C(C)=N\C.CC=S: Ea = 159 ± 3 kJ/mol
- C=C1N(C)[C@H](C)S[C@@]1(C)F: Ea = 255 ± 3 kJ/mol
- C=C1N(C)[C@H](S)C[C@@]1(C)F: Ea = 294 ± 9 kJ/mol
- C#CC(=C)N(C)C(C)S.F: Ea = 333 ± 3 kJ/mol

* * *

C/C(=N\O)C(C)NCO
- C/C(=N\O)C(C)N.C=O: Ea = 179 ± 3 kJ/mol
- C=NC(C)/C(C)=N/O.O: Ea = 230 ± 3 kJ/mol
- C/C(=[NH+]\[O-])C(C)NCO: Ea = 246 ± 3 kJ/mol

* * *

CC(C)(F)CN.CPC(=O)F
- CPC(O)(F)NCC(C)(C)F: Ea = 147 ± 3 kJ/mol

* * *

C=C=C=C(C)[BH2-]/[NH+]=C/PCN
- BN/C=P/CN.C=CC#CC: Ea = 133 ± 3 kJ/mol

* * *

C/C(=C\C(N)O)CN
- C/C(=C\C=N)CN.O: Ea = 204 ± 2 kJ/mol
- C=C(/C=C/N)CN.O: Ea = 227 ± 3 kJ/mol
- C=C(/C=C/O)CN.N: Ea = 231 ± 2 kJ/mol
- C/C(=[C-]\C([NH3+])O)CN: Ea = 288 ± 2 kJ/mol
- C[C@H](CN)[C@H]1O[C@@H]1N: Ea = 305 ± 2 kJ/mol
- C[C@]1(C[C@@H](N)O)CN1: Ea = 316 ± 2 kJ/mol